Calculated relative energies of isomers, kJ/mol (electronic energies, gas phase; best shapes found; ±3 kJ/mol)

isomer,energy
CCC(=S)C(=O)O,0
O=C(O)CCC=S,3
C=C(S)CC(=O)O,5
O=C(O)C1(S)CC1,33
OC1(O)CCC1=S,114

isomer,energy
C/C(O)=[O+]/Cc1ccco1,0
CC1=[O+]CC2(CC=CO2)O1,3
C=C(O)[OH+]Cc1ccco1,176

isomer,energy
N[C@@H]1O[C@H](P)NC[C@H]1F,0
F[C@H]1CNO[C@H](P)NC1,149
ONCC(F)CNC=P,174
[O-][NH+]1CC(F)CNC1P,206

isomer,energy
CN1CCC2(C1)NCCO2,0
CN(C)CCC1=NCCO1,5
CCN(C)CC1=NCCO1,14
C=CNC1(O)CCN(C)C1,15
CN1C[C@H]2NCCO[C@H]2C1,16
CN1CC/C(=N/CCO)C1,17
CN1C=C(NCCO)CC1,40
CN1C=C(OCCN)CC1,55
CN(C)C/C=C1/NCCO1,60
CN1CC=C(OCCN)C1,64

isomer,energy
CCC1=NC=CCO1,0
CCC1=NCC1C=O,71
CC[C@]12N=C[C@H]1CO2,153

isomer,energy
COCN1CC(=S)PCC1C,0
C=C1CC(P)(S)CN1COC,14
C=C(P)SC/C(C)=N/COC,53
C=C(C)N(COC)CC(P)=S,64